Calculated start, saddle point and product (gas phase, no zero-point energy; ±0.03 eV)

CCC(C)C(=N)N(C)C → CCC(C)C#N.CNC (loss of dimethylamine)

25
reactant, positions in Å
C 1.6 -1.5 -2.0
C 1.0 -0.3 -1.2
C -0.4 -0.5 -0.7
C -1.4 -0.6 -1.9
C -0.8 0.6 0.2
N -1.3 1.7 -0.3
N -0.5 0.5 1.6
C -0.8 1.6 2.4
C 0.6 -0.4 2.0
H 1.5 -2.4 -1.4
H 1.0 -1.7 -2.9
H 2.6 -1.4 -2.3
H 1.7 -0.1 -0.4
H 1.0 0.6 -1.8
H -0.5 -1.4 -0.1
H -1.3 0.3 -2.5
H -2.4 -0.7 -1.5
H -1.2 -1.5 -2.5
H -1.4 2.4 0.3
H -1.8 2.0 2.3
H -0.1 2.5 2.2
H -0.6 1.3 3.4
H 1.5 0.2 2.1
H 0.7 -1.2 1.4
H 0.3 -0.7 3.0

25
transition state, 2.56 eV above the reactant
C 2.0 -0.6 -1.9
C 1.0 0.2 -1.0
C -0.3 -0.5 -0.8
C -1.0 -0.7 -2.2
C -1.3 0.2 0.1
N -2.4 0.7 -0.0
N -0.9 0.5 1.6
C 0.1 1.6 1.9
C -0.6 -0.8 2.4
H 2.1 -1.6 -1.5
H 1.7 -0.6 -2.9
H 3.0 -0.1 -1.8
H 1.5 0.3 0.0
H 0.9 1.2 -1.4
H -0.2 -1.5 -0.4
H -1.1 0.3 -2.7
H -2.0 -1.1 -2.0
H -0.5 -1.4 -2.8
H -2.0 0.8 1.4
H -0.2 2.4 1.3
H 1.1 1.3 1.8
H -0.1 1.9 2.9
H 0.4 -1.2 2.1
H -1.3 -1.5 2.1
H -0.6 -0.5 3.4

25
product, 0.20 eV relative to the reactant
C 1.7 -0.2 -2.0
C 0.6 0.6 -1.5
C -0.7 -0.2 -1.4
C -1.3 -0.7 -2.7
C -1.7 0.6 -0.7
N -2.5 1.2 -0.1
N -0.3 -0.1 2.0
C 0.4 1.1 2.4
C -0.1 -1.1 3.1
H 1.9 -1.1 -1.5
H 1.6 -0.5 -3.1
H 2.7 0.3 -2.0
H 0.9 0.9 -0.5
H 0.4 1.5 -2.1
H -0.5 -1.1 -0.7
H -1.4 0.2 -3.4
H -2.2 -1.2 -2.6
H -0.5 -1.3 -3.2
H -1.2 0.1 1.9
H 0.1 1.9 1.6
H 1.5 1.0 2.4
H 0.1 1.5 3.4
H 1.0 -1.4 3.1
H -0.6 -2.0 2.8
H -0.4 -0.8 4.1

Bond lengths, start to saddle to product (Å; atoms in order): C5–N7 1.39, 1.59, 3.13; N6–H19 1.01, 1.47, 2.63; N7–H19 2.47, 1.24, 1.01


C=C1ONCCCC1NCN → CC(=O)C(CCC=N)NCN

26
reactant, positions in Å
C 2.1 -1.1 -1.1
C 1.3 -0.5 -0.2
O 1.7 -0.5 1.1
N 0.5 -0.6 2.0
C 0.4 0.8 2.5
C -0.5 1.6 1.6
C 0.0 1.7 0.1
C 0.1 0.3 -0.6
N -1.2 -0.4 -0.5
C -1.4 -1.4 -1.5
N -1.8 -0.9 -2.8
H 3.0 -1.6 -0.8
H 2.0 -0.9 -2.2
H 0.9 -1.2 2.7
H 1.3 1.3 2.7
H -0.1 0.7 3.5
H -1.5 1.2 1.5
H -0.6 2.6 2.0
H -0.6 2.3 -0.4
H 1.0 2.1 0.1
H 0.2 0.5 -1.7
H -1.2 -0.8 0.5
H -2.2 -2.1 -1.1
H -0.5 -2.1 -1.6
H -1.0 -0.5 -3.2
H -2.5 -0.2 -2.6

26
transition state, 1.34 eV above the reactant
C 2.3 0.0 -0.1
C 1.1 -0.6 -0.1
O 0.9 -1.6 0.6
N 0.2 -0.6 2.4
C 0.7 0.7 2.2
C -0.4 1.6 1.5
C -0.2 1.6 -0.1
C -0.1 0.2 -0.7
N -1.4 -0.5 -0.6
C -1.5 -1.7 -1.5
N -1.7 -1.3 -2.9
H 3.2 -0.5 0.4
H 2.6 0.9 -0.7
H 0.8 -1.1 2.9
H 1.6 0.6 1.5
H 1.1 1.1 3.1
H -1.3 1.2 1.7
H -0.3 2.6 1.8
H -1.1 2.1 -0.5
H 0.7 2.1 -0.3
H 0.1 0.4 -1.8
H -1.4 -0.9 0.4
H -2.3 -2.3 -1.1
H -0.6 -2.3 -1.5
H -0.9 -0.9 -3.3
H -2.5 -0.6 -2.9

26
product, -1.68 eV relative to the reactant
C 2.6 0.0 -0.3
C 1.3 -0.6 -0.1
O 1.2 -1.7 0.4
N -0.4 -0.4 2.9
C 0.1 0.7 2.4
C -0.7 1.5 1.5
C -0.1 1.5 0.1
C 0.0 0.1 -0.6
N -1.2 -0.6 -0.4
C -1.4 -1.6 -1.4
N -1.9 -1.2 -2.7
H 3.4 -0.7 -0.3
H 2.6 0.7 -1.2
H 0.2 -0.8 3.5
H 2.8 0.7 0.6
H 1.1 1.1 2.7
H -1.7 1.2 1.4
H -0.7 2.6 1.8
H -0.7 2.2 -0.6
H 0.9 2.0 0.1
H 0.2 0.3 -1.7
H -1.2 -1.0 0.5
H -2.1 -2.3 -1.0
H -0.5 -2.2 -1.6
H -1.2 -0.7 -3.2
H -2.7 -0.5 -2.6

Bond lengths, start to saddle to product (Å; atoms in order): O3–N4 1.44, 2.17, 3.29; C5–H15 1.09, 1.17, 3.29; C1–H15 4.52, 1.86, 1.09